Easiest reactions found, calculated (electronic energies, gas phase; products apart; closed-shell steps only)

Start: N=C(Cc1ccc(Cl)cc1)C(=O)O
* N=C1CC2(C=CC(Cl)=CC2)OC1=O, reaction energy 26.2 ± 0.9 kcal/mol   Ea = 66.3 ± 1.0 kcal/mol
* N=CCc1ccc(Cl)cc1.O=C=O, reaction energy -4.0 ± 0.9 kcal/mol   Ea = 77.4 ± 0.9 kcal/mol
* N#CCc1ccc(Cl)cc1.O=CO, reaction energy 10.1 ± 0.9 kcal/mol   Ea = 101.0 ± 0.9 kcal/mol
* O=C(O)C1=NC2CC(Cl)=CC=C2C1, reaction energy 19.2 ± 0.9 kcal/mol   Ea = 101.5 ± 0.9 kcal/mol
* Cc1ccc(Cl)cc1.N#CC(=O)O, reaction energy 17.1 ± 0.9 kcal/mol   Ea = 102.6 ± 0.9 kcal/mol

---

Start: N=CCF
* N/C=C/F, reaction energy 4.1 ± 0.3 kcal/mol   Ea = 67.6 ± 0.3 kcal/mol
* C1=NC1.F, reaction energy 35.3 ± 0.3 kcal/mol   Ea = 77.8 ± 0.3 kcal/mol
* C=C=N.F, reaction energy 15.0 ± 0.3 kcal/mol   Ea = 82.8 ± 0.3 kcal/mol
* C=CNF, reaction energy 46.9 ± 0.3 kcal/mol   Ea = 87.5 ± 0.3 kcal/mol
* C#N.CF, reaction energy 9.0 ± 0.3 kcal/mol   Ea = 87.7 ± 0.3 kcal/mol
* CC(=N)F, reaction energy -16.3 ± 0.3 kcal/mol   Ea = 89.2 ± 0.3 kcal/mol
* N=C=CF.[H][H], reaction energy 51.0 ± 0.3 kcal/mol   Ea = 100.1 ± 0.3 kcal/mol
* N#CCF.[H][H], reaction energy 20.6 ± 0.3 kcal/mol   Ea = 103.3 ± 0.3 kcal/mol

---

Start: N=C(CO)c1ccco1
* N=C(CO)C1=CC[C]O1, reaction energy 58.9 ± 0.6 kcal/mol   Ea = 71.5 ± 0.6 kcal/mol
* CO.N#Cc1ccco1, reaction energy 17.0 ± 0.6 kcal/mol   Ea = 103.7 ± 2.1 kcal/mol
* C=O.N=Cc1ccco1, reaction energy 25.1 ± 0.6 kcal/mol   Ea = 105.0 ± 0.6 kcal/mol

---

Start: N=C(CF)Cc1cccs1
* C=C1CC=CS1.N#CCF, reaction energy 32.6 ± 0.7 kcal/mol   Ea = 53.5 ± 0.7 kcal/mol
* N/C(=C/F)Cc1cccs1, reaction energy 4.2 ± 0.7 kcal/mol   Ea = 67.5 ± 0.7 kcal/mol
* FC[C@@H]1N[C@@H]1c1cccs1, reaction energy 16.9 ± 0.7 kcal/mol   Ea = 67.9 ± 2.1 kcal/mol
* [NH-]/C(=C\C1C=CC=[S+]1)CF, reaction energy 58.5 ± 2.1 kcal/mol   Ea = 73.5 ± 2.1 kcal/mol
* N=C1C[C@@]2(C=CCS2)[C@@H]1F, reaction energy 27.4 ± 0.7 kcal/mol   Ea = 79.7 ± 0.7 kcal/mol
* N/C(=C/c1cccs1)CF, reaction energy -0.3 ± 0.7 kcal/mol   Ea = 85.5 ± 0.7 kcal/mol
* CF.N#CCc1cccs1, reaction energy 9.0 ± 0.7 kcal/mol   Ea = 87.9 ± 0.7 kcal/mol
* Cc1cccs1.N#CCF, reaction energy 11.9 ± 0.7 kcal/mol   Ea = 101.4 ± 0.8 kcal/mol

---

Start: CCC(=N)Cc1ccncc1
* C/C=C(\N)Cc1ccncc1, reaction energy 1.5 ± 0.8 kcal/mol   Ea = 72.3 ± 0.8 kcal/mol
* CCC(=N)[C@H]1[C@@H]2C=CN=C[C@@H]21, reaction energy 32.3 ± 0.8 kcal/mol   Ea = 77.2 ± 2.2 kcal/mol
* N=C1CCC2C=C(CC=N2)C1, reaction energy 42.2 ± 0.8 kcal/mol   Ea = 93.0 ± 0.8 kcal/mol
* CCC#N.Cc1ccncc1, reaction energy 4.5 ± 0.8 kcal/mol   Ea = 94.7 ± 0.8 kcal/mol
* CC.N#CCc1ccncc1, reaction energy 7.3 ± 0.8 kcal/mol   Ea = 101.0 ± 0.8 kcal/mol

---

Start: C=CC(C)=N
* CC1=CCN1, reaction energy 20.0 ± 0.3 kcal/mol   Ea = 56.4 ± 0.4 kcal/mol
* C=CC(=C)N, reaction energy 3.0 ± 0.4 kcal/mol   Ea = 67.0 ± 0.3 kcal/mol
* C[C@@]12C[C@@H]1N2, reaction energy 42.9 ± 0.3 kcal/mol   Ea = 74.1 ± 0.4 kcal/mol
* C=C.CC#N, reaction energy 9.1 ± 0.4 kcal/mol   Ea = 76.2 ± 0.4 kcal/mol
* CC1CC1=N, reaction energy 23.2 ± 0.4 kcal/mol   Ea = 81.2 ± 2.0 kcal/mol
* C=C=C(C)N, reaction energy 18.7 ± 0.3 kcal/mol   Ea = 91.9 ± 0.4 kcal/mol
* C.C=CC#N, reaction energy 6.3 ± 0.3 kcal/mol   Ea = 102.0 ± 0.4 kcal/mol

---

Start: CC(=N)c1ccc(C(F)(F)F)cc1
* N=C1C[C@]12C=C[C@H](C(F)(F)F)C=C2, reaction energy 55.0 ± 0.9 kcal/mol   Ea = 99.9 ± 0.9 kcal/mol
* C.N#Cc1ccc(C(F)(F)F)cc1, reaction energy 6.9 ± 0.9 kcal/mol   Ea = 102.5 ± 0.9 kcal/mol

---

Start: C#CCC(C)=N
* C#C/C=C(\C)N, reaction energy -2.7 ± 0.4 kcal/mol   Ea = 59.7 ± 0.4 kcal/mol
* C=C=CC(C)=N, reaction energy -4.1 ± 0.4 kcal/mol   Ea = 83.0 ± 0.5 kcal/mol
* C.C#CCC#N, reaction energy 7.8 ± 0.4 kcal/mol   Ea = 101.1 ± 0.5 kcal/mol